Calculated relative energies of isomers, kJ/mol (electronic energies, gas phase; best shapes found; ±2 kJ/mol)

C=C(N)C(Br)(Br)CF < C=C(Br)C(N)(Br)CF < N[C@@]1(Br)C[C@]1(Br)CF
0, 8, 31

---

CNCC(=N)SC#N < N#CSC1(N)CNC1 < N=C1SC2(N)CN1C2
0, 31, 54

---

C=CC(N)NC=O < N=C[C@H]1CO[C@H]1N < N[C@@H]1N[C@@H]2OC[C@H]12
0, 95, 153

---

C=C(NC)C(=O)CBr < C=C([O-])/C(CBr)=[NH+]/C < C=C([O-])/C(CBr)=[NH+]\C < CN/C(CBr)=C1/CO1
0, 91, 125, 160